Computed reactant, transition state and product (gas phase, electronic energies; from a machine-learned potential, ±2 kJ/mol)

CC(C)SC#CNO → CC(C)SC(O)=C=N ([1,3] shift of a group)

Start (Å)
C -2.699 0.951 -0.602
C -1.265 0.450 -0.540
C -1.186 -1.045 -0.303
S -0.461 1.387 0.812
C 1.109 0.817 0.742
C 2.264 0.440 0.726
N 3.549 0.043 0.799
O 3.674 -1.307 1.272
H -3.227 0.450 -1.414
H -3.223 0.729 0.328
H -2.744 2.025 -0.776
H -0.736 0.719 -1.454
H -0.152 -1.372 -0.208
H -1.643 -1.578 -1.139
H -1.718 -1.311 0.610
H 4.023 0.064 -0.093
H 4.121 -1.191 2.115

Saddle point (Å), 160 kJ/mol above the start
C -2.565 0.847 -0.578
C -1.096 0.464 -0.516
C -0.878 -1.025 -0.316
S -0.371 1.408 0.884
C 1.208 1.041 0.796
C 2.454 0.918 0.679
N 3.673 0.652 0.763
O 2.515 -1.325 1.391
H -3.042 0.322 -1.405
H -3.076 0.562 0.342
H -2.697 1.917 -0.729
H -0.571 0.813 -1.404
H 0.179 -1.256 -0.193
H -1.259 -1.567 -1.182
H -1.413 -1.370 0.569
H 4.020 0.083 -0.005
H 2.606 -2.210 1.779

Product (Å), -180 kJ/mol from the start
C -2.186 0.659 -0.733
C -0.799 0.087 -0.480
C -0.833 -1.419 -0.292
S -0.141 0.969 0.980
C 1.463 0.308 1.154
C 2.487 0.985 0.672
N 3.425 1.694 0.321
O 1.677 -0.918 1.765
H -2.621 0.185 -1.612
H -2.840 0.461 0.116
H -2.153 1.734 -0.900
H -0.137 0.346 -1.307
H 0.157 -1.820 -0.091
H -1.224 -1.891 -1.194
H -1.486 -1.680 0.541
H 3.773 1.509 -0.617
H 1.123 -0.939 2.551

Bond lengths, start to saddle to product (Å; atoms in order): N7–O8 1.44, 2.38, 3.46; C5–O8 3.37, 2.77, 1.39


CO/C(CN)=N/CO → C=O.COC(=N)CN (loss of formaldehyde)

Start (Å)
C 1.934 -1.450 -0.260
O 0.602 -1.404 0.254
C -0.022 -0.221 0.123
C -1.411 -0.228 0.734
N -1.970 -1.508 1.118
N 0.548 0.760 -0.439
C -0.172 2.006 -0.562
O 0.691 3.000 -1.055
H 2.286 -2.456 -0.059
H 1.935 -1.246 -1.328
H 2.558 -0.712 0.237
H -1.381 0.424 1.611
H -2.087 0.255 0.027
H -1.336 -1.984 1.745
H -2.052 -2.104 0.305
H -1.025 1.876 -1.237
H -0.541 2.369 0.399
H 1.321 2.547 -1.619

Saddle point (Å), 191 kJ/mol above the start
C 2.118 -1.033 -0.180
O 0.840 -1.127 0.463
C -0.052 -0.199 0.146
C -1.354 -0.332 0.896
N -1.824 -1.683 1.114
N 0.185 0.725 -0.703
C -0.468 2.104 -0.901
O 0.685 2.747 -1.162
H 2.688 -1.880 0.184
H 1.998 -1.086 -1.260
H 2.607 -0.100 0.090
H -1.211 0.155 1.863
H -2.112 0.237 0.363
H -1.119 -2.231 1.587
H -2.016 -2.142 0.235
H -1.191 2.019 -1.725
H -0.991 2.391 0.023
H 1.094 1.361 -1.039

Product (Å), 53 kJ/mol from the start
C 2.261 -0.956 0.105
O 1.015 -1.102 0.769
C -0.029 -0.396 0.272
C -1.281 -0.698 1.049
N -1.768 -2.062 0.888
N -0.030 0.399 -0.717
C -0.700 3.123 -1.242
O 0.357 3.679 -1.410
H 2.964 -1.575 0.652
H 2.195 -1.300 -0.928
H 2.595 0.082 0.127
H -1.086 -0.525 2.107
H -2.050 -0.003 0.723
H -1.048 -2.719 1.158
H -1.979 -2.237 -0.086
H -1.251 2.660 -2.070
H -1.171 3.062 -0.251
H 0.884 0.493 -1.153

Changing bonds at start, saddle and product (Å; atoms numbered as listed): N6–C7 1.44, 1.54, 2.85; O8–H18 0.96, 1.45, 3.24; N6–H18 2.28, 1.16, 1.02